Calculated reactions (gas phase, no zero-point energy; closed-shell steps only)

reactant: O=C(O)CC(CC[O-:2])=[CH2:1]
product: O=C(O)CC(CC[OH:2])=[CH-:1]
bonds: broken C1-H3; formed O2-H3
barrier: 19.5 ± 0.4 kcal/mol

reactant: O=C(O)CC(CC[O-:2])=[CH2:1]
product: O=C(O)C[C-]1CC[O:2][CH2:1]1
bonds: formed C1-O2
barrier: 23.0 ± 0.4 kcal/mol

reactant: C=C(CC(=O)O)[CH2:1]C[O-:2]
product: C=C(CC(=O)O)[CH-:1]C[OH:2]
bonds: broken C1-H3; formed O2-H3
barrier: 34.5 ± 0.4 kcal/mol

reactant: C=C(CC(=O)O)C[CH2:1][O-:2]
product: C=C(CC(=O)O)C[CH-:1][OH:2]
bonds: broken C1-H3; formed O2-H3
barrier: 64.6 ± 0.4 kcal/mol

reactant: FC(F)[CH:3](Cl)[CH2:2][CH2:1]C#[CH:4]
product: C(=[CH2:1])=[CH2:4].FC(F)[C:3](Cl)=[CH2:2]
bonds: broken C1-C2, C3-H5; formed C4-H5
barrier: 60.5 ± 0.6 kcal/mol

reactant: C#CC[CH2:1][CH:2](C(F)F)[Cl:3]
product: C#CC/[CH:1]=[CH:2]/C(F)F.[ClH:3]
bonds: broken C1-H4, C2-Cl3; formed Cl3-H4
barrier: 66.3 ± 0.6 kcal/mol

reactant: C#CCC[CH:1](Cl)[CH:2](F)[F:3]
product: C#CCC/[C:1](Cl)=[CH:2]\F.[FH:3]
bonds: broken C1-H4, C2-F3; formed F3-H4
barrier: 72.8 ± 0.7 kcal/mol

reactant: F[CH:3](F)C(Cl)CC[C:1]#[CH:2]
product: F[C:3]1(F)C(Cl)CC[CH:1]=[CH:2]1
bonds: broken C3-H4; formed C1-H4, C2-C3
barrier: 74.3 ± 2.1 kcal/mol

reactant: C#CCC[CH:1](Cl)[CH:2](F)[F:3]
product: C#CCC/[C:1](Cl)=[CH:2]/F.[FH:3]
bonds: broken C1-H4, C2-F3; formed F3-H4
barrier: 74.8 ± 0.6 kcal/mol

reactant: C#CCC[CH:1]([Cl:2])[CH:3](F)F
product: C#CCC[CH:1]=[C:3](F)F.[ClH:2]
bonds: broken C1-Cl2, C3-H4; formed Cl2-H4
barrier: 76.0 ± 0.6 kcal/mol